Isomers by computed energy, kcal/mol (gas phase, no zero-point energy; best shapes found; ±0.6 kcal/mol)

CNC(=O)C(C)CS < CCC(S)C(=O)NC < CC/C(S)=C(\O)NC
0.0, 0.9, 23.9

N/C(=N/O)N1CCC1 < N=C(NO)N1CCC1 < N=C([N-]O)[NH+]1CCC1
0.0, 2.8, 27.6

CCC(CBr)C(C)=O < C/C=C(\CBr)C(C)O < C=CC(O)(CC)CBr < CC[C@@]1(CBr)O[C@H]1C
0.0, 13.7, 15.2, 22.5

C[C@@H]1C[C@@H](N)[C@H](C)[SiH2]O1 < C/C=C/[C@@H](N)[C@H](C)[SiH2]O < C/C=C\[C@@H](N)[C@H](C)[SiH2]O < CC(C)O[SiH2]C(C)C=N < CC[SiH2]OC(C)CC=N
0.0, 9.6, 11.9, 12.4, 13.8

C[C@@]1(S)C[C@@H](N)N[C@H]1O < C[C@@](S)(/C=C/N)[C@@H](N)O < C[C@@]([S-])(CC=[NH2+])[C@@H](N)O
0.0, 11.3, 43.8

O=C1C=NC(=S)CO1 < O=C1OCC2(S)N=C12 < OC1=C=NC(=S)CO1 < O[C@@]12OC[C@]3(N=C31)S2
0.0, 46.0, 59.5, 95.0